Isomers, calculated energies in eV (gas phase, electronic energies; best shapes found; machine-learned potential, ±0.02 eV)

isomer,energy
C=C(CC)C(O)(O)F,0.00
CC1(C(O)(O)F)CC1,0.12
CC[C@@]1(C)O[C@]1(O)F,0.49

isomer,energy
C=CN(/C=N/N)N(C)C,0.00
C=CN(/[C-]=N/[NH3+])N(C)C,2.02
C=[C-]N(/C=N/N)[NH+](C)C,2.68

isomer,energy
CO[C@@H]1NC(C)=NC[C@@H]1C,0.00
CN/C(C)=N\CC(C)C=O,0.35
C/C=N/CC(C)C(=N)OC,0.46
C=N/C(C)=N\C(CC)OC,1.13
C=C=NC[C@H](C)[C@@H](N)OC,1.52

isomer,energy
CC1(C)CNC(C)(C)S1,0.00
CC1CSC(C)(C)CN1,0.08
CCC1NCC(C)(C)S1,0.12
CC1(C)CNCCCS1,0.39
C/C=N/CC(C)(C)SC,0.73
C/C=C/SC(C)(C)CN,0.79
CC(C)=CNC(C)CS,0.93
C=C(C)CNC(C)CS,1.06

isomer,energy
CC1=NN=CNC1N,0.00
C/C(C=N)=N/N=C\N,0.17
CC1=CNC(N)N=N1,0.34
C[C@@H]1N=NC=N[C@@H]1N,0.67
C=C1N=NCNC1N,0.89

isomer,energy
N=C1CCCS1,0.00
C=CCC(N)=S,0.44
CC1CSC1=N,0.55
N[C@@]12C[C@@H]1CS2,1.51
N=C1CC1CS,1.92
NC1=CC1CS,2.43

isomer,energy
N#CC(=O)C(N)(S)CF,0.00
N#C[C@@]1(O)S[C@@]1(N)CF,0.05
N#CC(=O)C([NH3+])([S-])CF,0.41

isomer,energy
C=C1C=NCCC1=O,0.00
C=C=C1CCN=CO1,1.32
C=C=C=CCNC=O,1.50
C=NC1OC(=C)C1=C,1.80
[C-]#[N+]CCC(O)=C=C,1.99

isomer,energy
NN1CS[C]CB1F,0.00
N[N+]1=[BH-]C=C(F)SC1,0.12
NN1B=CC(F)SC1,2.08
NN1CSC2(F)CB12,2.23

isomer,energy
C=C/C(CO)=N/C,0.00
CN1CC=C1CO,0.67
CN1CCC12CO2,0.78
C[NH+]1CC=C1[CH-]O,2.72